Loss of acetylene, calculated reaction energy and barrier (gas phase, no zero-point energy; products apart; closed-shell steps only; machine-learned potential)

(reaction energy, barrier; eV)
- C=COC(=C)C(O)O → C#C.CC(=O)C(O)O: 0.78 ± 0.01, 2.59 ± 0.01
- C=CP1C(N)=CCCC1(Cl)Cl → C#C.NC1=PC(Cl)(Cl)CCC1: 1.65 ± 0.03, 2.70 ± 0.03
- C=CN(C)C(F)=C=CC → C#C.C/C=C\C(F)=N/C: 0.61 ± 0.03, 2.79 ± 0.03
- BC(=C)C1(C=C)NO1 → B/C(C)=C1\NO1.C#C: 1.71 ± 0.02, 3.08 ± 0.02
- C=COC1C=C(Cl)CC1 → C#C.OC1C=C(Cl)CC1: 1.47 ± 0.03, 3.60 ± 0.03
- C#CC(C)(S)CNC → C#C.CNCC(C)=S: 0.97 ± 0.02, 3.78 ± 0.02
- C=CN(C)CC(C)Cl → C#C.CNCC(C)Cl: 1.66 ± 0.02, 4.97 ± 0.02